Calculated relative energies of isomers, kcal/mol (gas phase, electronic energies; best shapes found; ±0.6 kcal/mol)

C=C1CCB(C)C1=O < CB1C(=O)[C@@]2(C)C[C@@H]12 < C=CC(=C)C(=O)BC < CB1CC[C@@]23C[C@@]12O3
0, 16, 21, 51

CN1NSC=C1CF < CN/C=C(/F)[CH-][S+]=N < CN1CC(F)=CSN1
0, 1, 2